Lowest calculated barriers found (gas phase, electronic energies; reactants and products apart; from a machine-learned potential, ±0.9 kcal/mol)

COC(=O)/C=C/C(=O)O.c1cc[nH]c1
1. COC(=O)[C@@H]1C=C(O)O[C@@H]2NC=C[C@@H]21; energy change +11.5 kcal/mol; barrier 33.5 kcal/mol  ([4+2] cycloaddition)
2. COC(=O)[C@@H]1C=C(O)O[C@H]2NC=C[C@H]21; energy change +10.5 kcal/mol; barrier 34.0 kcal/mol  ([4+2] cycloaddition)
3. COC(=O)C(C=C(O)O)c1cc[nH]c1; energy change +0.1 kcal/mol; barrier 40.6 kcal/mol  (addition)
4. COC(=O)[C@@H](CC(=O)O)[C@@H]1C=CN=C1; energy change -5.6 kcal/mol; barrier 46.9 kcal/mol  (addition)
5. COC(=O)/C(=C/C(=O)O)C1C=CCN1; energy change +5.7 kcal/mol; barrier 54.0 kcal/mol  (addition)
6. COC(=O)C(CC(=O)O)n1cccc1; energy change -18.7 kcal/mol; barrier 56.0 kcal/mol  (addition)


COC(=O)/C=C/CCO.c1cc[nH]c1
1. COC(=O)[C@@H]1[C@@H](CCO)[C@@H]2C=C[C@H]1N2; energy change -3.3 kcal/mol; barrier 23.1 kcal/mol  ([4+2] cycloaddition)


C#C/C=C/C(=O)OC.c1cc[nH]c1
1. COC(=O)C=C=C=CC1CC=CN1; energy change +8.0 kcal/mol; barrier 44.0 kcal/mol  (addition)
2. C#C[C@@H](CC(=O)OC)[C@H]1C=CN=C1; energy change -3.5 kcal/mol; barrier 48.9 kcal/mol  (addition)
3. C=C=C[C@@H](C(=O)OC)[C@H]1C=CN=C1; energy change -3.6 kcal/mol; barrier 50.4 kcal/mol  (addition)


COC(=O)/C=C\Br.c1cc[nH]c1
1. COC(=O)[C@@H]1[C@H](Br)[C@@H]2C=C[C@H]1N2; energy change -5.7 kcal/mol; barrier 24.4 kcal/mol  ([4+2] cycloaddition)
2. CO[C@@](O)(/C=C\Br)[C@H]1C=CN=C1; energy change +20.6 kcal/mol; barrier 46.4 kcal/mol  (addition)
3. COC(=O)C[C@@H](Br)[C@H]1C=CN=C1; energy change -11.1 kcal/mol; barrier 52.1 kcal/mol  (addition)
4. COC(O)(/C=C\Br)n1cccc1; energy change +6.0 kcal/mol; barrier 52.3 kcal/mol  (addition)
5. O=C(/C=C\Br)OCC1C=CCN1; energy change +3.7 kcal/mol; barrier 73.1 kcal/mol  (addition)


COC(=O)/C=C/N(C)C.c1cc[nH]c1
1. COC(=O)C[C@@H]([C@@H]1C=CC=N1)N(C)C; energy change +2.5 kcal/mol; barrier 33.2 kcal/mol  (addition)


COC(=O)/C=C/C(C)=O.[SiH4]
1. COC(=O)C/C=C(/C)O[SiH3]; energy change -39.6 kcal/mol; barrier 28.6 kcal/mol  (addition)
2. CO/C(=C/CC(C)=O)O[SiH3]; energy change -26.6 kcal/mol; barrier 35.2 kcal/mol  (addition)
3. COC(=O)/C=C/C(C)O[SiH3]; energy change -37.6 kcal/mol; barrier 36.0 kcal/mol  (addition)
4. COC(=O)C([SiH3])/C=C(/C)O; energy change -20.6 kcal/mol; barrier 38.0 kcal/mol  (addition)
5. CC(=O)/C=C/C=O.CO[SiH3]; energy change -11.7 kcal/mol; barrier 47.5 kcal/mol
6. CO/C(O)=C/C([SiH3])C(C)=O; energy change -4.1 kcal/mol; barrier 47.7 kcal/mol  (addition)
7. COC(=O)C/C=C(\C)O[SiH3]; energy change -39.2 kcal/mol; barrier 56.9 kcal/mol  (addition)